Loss of hydrogen chloride: 6 computed examples (gas phase, electronic energies; products apart; closed-shell steps only; ±0.7 kcal/mol)

(barrier, reaction energy; kcal/mol)
CCCOC(S)Cl | CCCOC=S.Cl | 26.7 | 2.0
C=C(CC)C(O)(Cl)CCC | C=C(CC)C(=O)CCC.Cl | 27.8 | 4.3
N/C(Cl)=N\C(Cl)=C=O | Cl.N=C(Cl)N=C=C=O | 36.7 | 37.8
CCCCC(Cl)(C#CO)C=O | CCCCC(=C=C=O)C=O.Cl | 38.3 | -4.9
CC(=C=CF)[C@H](Cl)[C@@H](N)S | CC(=C=CF)/C=C(/N)S.Cl | 59.3 | 10.9
C=C1CP[C@H](C)C[C@H]1Cl | C=C1C=CC(C)PC1.Cl | 59.9 | 18.0